Calculated reactions, lowest barriers found (gas phase, electronic energies; products apart)

CO/N=C(/C)C(S)CO

| product | barrier (kcal/mol) | reaction energy (kcal/mol) |
|---|---|---|
| C=O.CON/C(C)=C\S | 54.3 ± 0.6 | +31.6 ± 0.6 |
| C=C(NOC)C(S)CO | 67.2 ± 0.6 | +16.1 ± 0.6 |
| CON[C@@]1(C)S[C@H]1CO | 74.2 ± 0.7 | +11.5 ± 0.6 |
| C=O.CO/N=C(/C)CS | 94.1 ± 0.6 | +19.3 ± 0.6 |


C=C(N)N1CC1

| product | barrier (kcal/mol) | reaction energy (kcal/mol) |
|---|---|---|
| C=C/N=C(\C)N | 47.3 ± 2.0 | -25.6 ± 0.4 |
| NC1=NCCC1 | 50.5 ± 2.0 | -41.1 ± 0.4 |
| C=C([NH-])[NH+]1CC1 | 51.8 ± 0.4 | +40.3 ± 0.4 |
| CC(=N)N1CC1 | 60.4 ± 0.4 | -6.7 ± 0.4 |


C=NC(C)(OCC)/C(C)=C\C

| product | barrier (kcal/mol) | reaction energy (kcal/mol) |
|---|---|---|
| C#N.CCO/C(C)=C(/C)CC | 45.9 ± 0.8 | +1.8 ± 0.8 |


OC1(O)CCCC/C1=C\Cl

| product | barrier (kcal/mol) | reaction energy (kcal/mol) |
|---|---|---|
| O.O=C1CCCC/C1=C\Cl | 44.1 ± 0.7 | +8.5 ± 0.7 |
| C=CCC(O)(O)C(=C)CCl | 71.5 ± 0.7 | +24.0 ± 0.7 |
| O=C(O)CCCC/C=C\Cl | 75.6 ± 0.7 | -2.5 ± 0.7 |
| CCCC/C(=C\Cl)C(=O)O | 80.2 ± 0.7 | -3.9 ± 0.7 |


CC(C#CCl)/C=C/N

| product | barrier (kcal/mol) | reaction energy (kcal/mol) |
|---|---|---|
| C[C@@H]1/C(=C\Cl)[C@H]1C=N | 49.1 ± 0.6 | -6.7 ± 0.6 |
| CC1=CC(N)C(Cl)=C1 | 57.9 ± 0.6 | -38.7 ± 0.6 |
| CC(C#CCl)CC=N | 66.6 ± 0.6 | -2.0 ± 0.6 |
| C#CN.CC=C=CCl | 70.6 ± 0.6 | +35.5 ± 0.6 |


C[C@@](N)(SCF)[C@H](F)[SiH2]CO

| product | barrier (kcal/mol) | reaction energy (kcal/mol) |
|---|---|---|
| C=C(N)C(F)[SiH2]CO.FCS | 49.3 ± 0.8 | +26.4 ± 0.8 |
| C[Si@H](O)[C@@H](F)[C@](C)(N)SCF | 66.2 ± 0.8 | -48.5 ± 0.8 |
| CC(N)(/C=[SiH]/CO)SCF.F | 78.8 ± 0.8 | +30.5 ± 0.8 |


C=CC(O)CC(=O)N=S

| product | barrier (kcal/mol) | reaction energy (kcal/mol) |
|---|---|---|
| [O-]C1=N[S+]2CC2C(O)C1 | 13.8 ± 2.1 | -9.9 ± 2.1 |
| C=CC1CC(O)=NSO1 | 58.0 ± 2.1 | -21.4 ± 2.1 |
| C=CC(O)/C=C(/O)N=S | 69.1 ± 2.1 | +4.8 ± 2.1 |


COC(F)/C(SC)=C(/O)CO

| product | barrier (kcal/mol) | reaction energy (kcal/mol) |
|---|---|---|
| CO/C=C(SC)\C(O)=C\O.F | 44.9 ± 0.8 | +12.7 ± 0.8 |
| C=O.CS/C(=C\F)C(O)CO | 57.5 ± 0.8 | +25.1 ± 0.8 |
| C.COC(F)C(=S)C(=O)CO | 61.3 ± 0.8 | +13.8 ± 0.8 |
| C=C(O)/C(SC)=C(/F)OC.O | 77.4 ± 0.8 | +15.6 ± 0.8 |
| C=O.COC(F)/C(=C/O)SC | 93.8 ± 0.8 | +19.4 ± 0.8 |